Computed activation energies (gas phase, electronic energies; from a machine-learned potential)

Reactant: N=CC(=O)N(N)CS
Product: N=CC(=O)[NH+](N)C[S-]
Barrier: 2.11 ± 0.02 eV

Reactant: N=CC(=O)N(N)CS
Product: N/N=C\S.NC=C=O
Barrier: 2.89 ± 0.03 eV

Reactant: N=CC(=O)N(N)CS
Product: N.N=CC(=O)/N=C/S
Barrier: 2.91 ± 0.03 eV

Reactant: N=CC(=O)N(N)CS
Product: NC1NN(CS)C1=O
Barrier: 2.97 ± 0.03 eV

Reactant: N=CC(=O)N(N)CS
Product: N=[N+](CS)/C([O-])=C\N
Barrier: 3.04 ± 0.09 eV

Reactant: N=CC(=O)N(N)CS
Product: N=C=C(O)N(N)CS
Barrier: 3.21 ± 0.03 eV